Easiest reactions found, calculated (gas phase, no zero-point energy; products apart; closed-shell steps only; machine-learned potential)

reaction, reaction energy, barrier (eV)
CCC1(CC)CCN1 -> C=C.CCC(=N)CC | 0.43 ± 0.02 | 2.60 ± 0.09
CCC1(CC)CCN1 -> CCC1(CC)[CH-]C[NH2+]1 | 2.96 ± 0.02 | 3.59 ± 0.02
CCC1(CC)CCN1 -> C/C=C(\CC)NCC | -0.27 ± 0.02 | 4.23 ± 0.03
CCC1(CC)CCN1 -> CC.CCC1=NCC1 | 0.69 ± 0.02 | 4.44 ± 0.02